Calculated reaction energies (electronic energies, gas phase; products apart; closed-shell steps only; machine-learned potential, ±0.6 kcal/mol)

Reactions of CCC(=O)C(C)CF
- C=C(C)C(=O)CC.F: ΔE +9.0 kcal/mol  (loss of hydrogen fluoride)
- C/C=C(\O)C(C)CF: ΔE +10.0 kcal/mol  ([1,3] hydrogen shift)
- CCC(=O)C(C)(C)F: ΔE -6.1 kcal/mol
- C=C.CC(C=O)CF: ΔE +32.8 kcal/mol  (loss of ethylene)
- CC=C=O.CCCF: ΔE +29.1 kcal/mol
- CC.CC(=C=O)CF: ΔE +28.6 kcal/mol  (loss of ethane)

Reactions of C/C=C/C(C)(C)SC
- C=S.CCC=C(C)C: ΔE +27.9 kcal/mol